Calculated relative energies of isomers, kcal/mol (gas phase, electronic energies; best shapes found; machine-learned potential)

isomer,energy
C=C(P)C(=C=S)C(C)=O,0.0
C=C1POC(C)=C=CS1,11.8 ± 0.6
CC(=O)C#CSC(C)=P,13.7 ± 0.6
C=C(P)SC#CC(C)=O,18.6 ± 0.6
C=C1PC(C(C)=O)[C]S1,19.8 ± 0.6
C=C(P)OC(C)=C=C=S,26.0 ± 0.6
CC1C#CSC(=P)CO1,41.1 ± 0.6

isomer,energy
C=C1COOC(NC=O)O1,0.0
CC(=O)COO/C=N/C=O,5.5 ± 0.7
C=C1COOC(/N=C/O)O1,10.3 ± 0.7
C=C(O)COO/C=N/C=O,12.8 ± 0.7

isomer,energy
COC(=O)CC(=O)F,0.0
COCC(=O)C(=O)F,31.4 ± 0.6
CO[C@@H]1O[C@@H]1C(=O)F,44.0 ± 0.6

isomer,energy
C[C@@H]1O[C@](C)(C=O)[C@H]1C,0.0
C[C@@H]1O[C@@](C)(C=O)[C@H]1C,0.0
CC[C@@H]1C[C@@](C)(C=O)O1,1.2 ± 0.4
CCC(C)OC(C)=C=O,11.9 ± 0.4

isomer,energy
BC=C=NC,0.0
C[C@@H]1[C@H]2BN12,5.1 ± 0.3
BC1N=C1C,17.4 ± 0.3

isomer,energy
O=C=C=CN=[SiH2],0.0
O=C=C1C2[SiH2]N12,22.2 ± 0.4
O=[C-]C1=C2[SiH2][NH+]12,55.2 ± 0.5